Computed activation energies (electronic energies, gas phase; ±0.8 kcal/mol)

{"reactant": "C=C(Cl)/N=C1/CCC=NC1=O", "reactions_kcal_mol": [{"product": "ClC1=N[C@]23CCC=N[C@@]2(C1)O3", "barrier": 43}, {"product": "C/C(Cl)=N\\C1=CCC=NC1=O", "barrier": 56, "type": "[1,5] hydrogen shift"}, {"product": "[O-]C1=NC2CCC1=[N+]=C(Cl)C2", "barrier": 59, "type": "ring closure (ring of 7)"}, {"product": "C=C(Cl)NC1=CCC=NC1=O", "barrier": 65, "type": "[1,3] hydrogen shift"}, {"product": "C=C(Cl)/N=C1/CC=CNC1=O", "barrier": 72}, {"product": "O=C1N2CC(Cl)=N[C@]13CC[C@H]23", "barrier": 74}]}